Computed reactions and barriers (gas phase, electronic energies; reactants and products apart; ±2 kJ/mol)

OC[c:1]1cc[cH:2][s:3]1.[BH3:4]>>OC[C:1]12C=C[CH2:2][S+:3]1[BH2-:4]2
broken B4–H5; formed C1–B4, C2–H5, S3–B4
Ea = 138 kJ/mol, ΔE -106 kJ/mol

O[CH2:1][c:2]1cccs1.[BH3:3]>>C1=C[C:2](=[BH2-:3])[S+]=C1.O[CH3:1]
broken C1–C2, B3–H4; formed C1–H4, C2–B3
Ea = 169 kJ/mol, ΔE -82 kJ/mol

[BH3:5].c1c[s:4][c:2](C[OH:1])[cH:3]1>>C1=C[S+:4]([BH3-:5])[C:2]2(C[O:1]2)[CH2:3]1
broken O1–H6; formed O1–C2, C3–H6, S4–B5
Ea = 302 kJ/mol, ΔE 36 kJ/mol